[1,3] hydrogen shift, calculated (electronic energies, gas phase; closed-shell steps only)

barrier, reaction energy in kJ/mol
C=CC1CC(=O)OC1=O>>C=CC1=C(O)OC(=O)C1  334 ± 2  59 ± 2
C/[O+]=C/c1ccncc1>>C=[O+]Cc1ccncc1  250 ± 3  66 ± 3
B/C(=N\C)NC(C)C=O>>B/C(=N\C(C)C=O)NC  194 ± 3  3 ± 3
CC/C(C)=C(/O)SC>>CCC(C)C(=O)SC  232 ± 2  -82 ± 2
CCCC(=N)C1CC1>>CCCC(N)=C1CC1  310 ± 2  62 ± 2
COCC(=S)O[Si](O)(O)CN>>CO/C=C(/S)O[Si](O)(O)CN  247 ± 3  29 ± 3
CC(=O)OC1CC(=O)OC1=O>>C=C(O)OC1CC(=O)OC1=O  322 ± 2  111 ± 2
N=C(O)C#CON>>NOC#CC(N)=O  145 ± 2  -47 ± 2
O=CC1CC(=O)OC1=O>>O=C1C/C(=C/O)C(=O)O1  264 ± 2  -12 ± 2
C[C@@H]1CC(N)(N)[C@@H]1Br>>C[C@@H]1C[C@@](N)([NH3+])[C-]1Br  279 ± 2  259 ± 2